Calculated reaction path (electronic energies, gas phase; ±0.6 kcal/mol)

ClCC=C=CCBr → C=C/C(Br)=C/CCl ([1,3] shift of a group)

13
reactant, positions in Å
C 0.53 -0.51 1.26
C 0.58 0.11 0.12
C 0.59 0.74 -1.03
C -0.42 1.78 -1.38
C -0.24 -1.78 1.45
Cl 0.85 -3.11 1.94
Br -1.57 1.15 -2.84
H 1.07 -0.13 2.12
H 1.34 0.50 -1.77
H -1.09 2.00 -0.55
H 0.03 2.69 -1.76
H -0.97 -1.68 2.25
H -0.73 -2.08 0.53

13
transition state, 44.1 kcal/mol above the reactant
C 0.36 -0.63 1.09
C 0.56 0.17 0.08
C 0.97 1.12 -0.80
C 0.08 2.12 -1.15
C -0.56 -1.81 1.11
Cl 0.33 -3.27 1.63
Br -1.67 -0.01 -1.65
H 0.90 -0.41 2.00
H 1.84 0.92 -1.41
H -0.77 2.34 -0.52
H 0.27 2.76 -1.99
H -1.36 -1.65 1.83
H -0.98 -1.98 0.12

13
product, -14.0 kcal/mol relative to the reactant
C 0.17 -0.69 0.81
C -0.17 0.13 -0.19
C 0.62 1.30 -0.55
C 0.35 2.19 -1.50
C -0.56 -1.89 1.27
Cl 0.44 -3.37 1.03
Br -1.74 -0.19 -1.20
H 1.10 -0.46 1.33
H 1.52 1.41 0.06
H -0.53 2.11 -2.12
H 1.02 3.02 -1.67
H -0.76 -1.84 2.34
H -1.49 -2.04 0.73

Changing bonds at start, saddle and product (Å; atoms numbered as listed): C4-Br7 1.96, 2.80, 3.18; C2-Br7 3.80, 2.83, 1.89


CC/C=C/C(C)OCN → C/C=C/CCC.NC=O

24
reactant, positions in Å
C 2.61 2.04 1.47
C 1.98 0.65 1.53
C 0.97 0.46 0.44
C -0.31 0.15 0.62
C -1.30 0.01 -0.50
C -2.49 0.93 -0.32
O -1.83 -1.32 -0.54
C -0.90 -2.29 -0.96
N -0.53 -2.10 -2.34
H 1.86 2.81 1.60
H 3.09 2.20 0.51
H 3.37 2.16 2.25
H 1.50 0.49 2.50
H 2.76 -0.10 1.44
H 1.33 0.61 -0.58
H -0.70 -0.01 1.62
H -0.80 0.22 -1.45
H -3.19 0.79 -1.14
H -2.16 1.97 -0.31
H -3.00 0.71 0.61
H 0.01 -2.23 -0.36
H -1.39 -3.24 -0.76
H 0.37 -2.51 -2.54
H -1.21 -2.50 -2.97

24
transition state, 43.8 kcal/mol above the reactant
C 2.60 1.28 1.51
C 1.80 -0.00 1.31
C 0.76 0.17 0.23
C -0.50 0.71 0.50
C -1.43 0.70 -0.53
C -2.85 1.09 -0.33
O -1.66 -1.22 -0.70
C -0.53 -1.82 -0.83
N 0.05 -1.80 -2.15
H 1.95 2.10 1.81
H 3.10 1.57 0.59
H 3.36 1.14 2.28
H 1.31 -0.28 2.24
H 2.48 -0.82 1.04
H 1.16 0.34 -0.77
H -0.85 0.74 1.53
H -1.04 0.79 -1.54
H -3.49 0.50 -0.99
H -3.00 2.14 -0.57
H -3.16 0.92 0.70
H 0.33 -1.12 -0.14
H -0.43 -2.76 -0.27
H 0.77 -2.50 -2.26
H -0.68 -1.96 -2.84

24
product, -12.6 kcal/mol relative to the reactant
C 2.47 1.64 1.24
C 2.27 0.14 1.40
C 1.27 -0.43 0.40
C -0.12 0.08 0.61
C -0.82 0.78 -0.29
C -2.22 1.27 -0.08
O -3.14 -1.83 -1.18
C -1.98 -2.16 -1.26
N -1.25 -2.11 -2.41
H 1.53 2.18 1.37
H 2.85 1.88 0.24
H 3.18 2.03 1.97
H 1.93 -0.08 2.41
H 3.23 -0.37 1.28
H 1.60 -0.19 -0.62
H -0.58 -0.14 1.57
H -0.36 1.00 -1.24
H -2.90 0.77 -0.77
H -2.29 2.34 -0.25
H -2.56 1.05 0.93
H 1.27 -1.52 0.49
H -1.41 -2.56 -0.41
H -0.25 -2.22 -2.37
H -1.65 -1.65 -3.21

Bond lengths, start to saddle to product (Å; atoms in order): C5-O7 1.43, 1.94, 3.60; C8-H21 1.09, 1.30, 3.75; C3-H21 2.96, 1.41, 1.09